Calculated relative energies of isomers, kcal/mol (gas phase, no zero-point energy; best shapes found; ±0.7 kcal/mol)

CCN1N=CCCC1N < CCN1N[C@H]2CC[C@@H]1N2 < CC/C=N\N(C=N)CC < CC/N=N/CCCC=N
0.0, 9.9, 12.1, 17.4

---

C=C/C(C=S)=C/N(C)SCC < CCSN(C)C1CC=C1C=S < CCSN(C)C1C=C/C1=C\S < C[CH-][S+]1N(C)C2CCC21C=S < C=[N+](SCC)C1CC/C1=C\[S-]
0.0, 10.2, 14.1, 40.7, 42.4

---

B[C@H]1C[C@H](P)CC/C1=C/C < BC(CC=P)/C(=C\C)CC < B[C@H]1C[C@H]2CC[C@H]1[C@@H](C)P2
0.0, 19.7, 94.7

---

C[C@]1(O)CCC[C@H](Br)O1 < CC(=O)CC(Br)CCO < C[C@H]1COCC[C@H](Br)O1 < C=C(C)OC(Br)CCO
0.0, 9.0, 19.9, 26.3